Substituent effects on [R]NC(=O)NC(F)(F)F, calculated (gas phase, electronic energies; products apart; closed-shell steps only; lowest routes found; from a machine-learned potential, ±3 kJ/mol)

R = 4-cyanophenyl: N#Cc1ccc(NC(=O)NC(F)(F)F)cc1 → N#Cc1ccc(N=C=O)cc1.NC(F)(F)F

| R | barrier (kJ/mol) | reaction energy (kJ/mol) |
|---|---|---|
| H | 230 | 68 |
| oxiranyl | 224 | 76 |
| formyl | 255 | 103 |
| 4-cyanophenyl | 212 | 78 |
| difluoromethyl | 222 | 78 |
| dihydroxyboryl | 251 | 77 |